Easiest reactions found, calculated (electronic energies, gas phase; products apart)

{"reactant": "C=NC1=C2OCC(O1)SO2", "reactions_kcal_mol": [{"product": "C=N[C@]12O[C@H](COC1=O)S2", "barrier": 3.3, "reaction_energy": -71.8, "error": 2.2, "type": "[1,3] shift of a group"}]}
{"reactant": "C#CPC1(C)NCO1", "reactions_kcal_mol": [{"product": "C#CPC(C)=N.C=O", "barrier": 32.1, "reaction_energy": 2.1, "error": 0.6, "type": "retro-[2+2] cycloaddition"}, {"product": "C#CPC(C)=O.C=N", "barrier": 41.5, "reaction_energy": -0.4, "error": 0.6, "type": "retro-[2+2] cycloaddition"}, {"product": "C#C/P=C(/C)NCO", "barrier": 44.2, "reaction_energy": -23.4, "error": 0.6}, {"product": "C#CP/C(C)=N\\CO", "barrier": 79.2, "reaction_energy": -13.2, "error": 0.6}]}